Easiest computed reactions found for CC(Cl)C=O, by partner (gas phase, no zero-point energy; relative to separate molecules; from a machine-learned potential, ±2 kJ/mol)

| partner | products | barrier (kJ/mol) | reaction energy (kJ/mol) |
|---|---|---|---|
| silane | CC(Cl)CO[SiH3] | 138 | -182 |
| hydrogen bromide | C[C@H](Cl)[C@H](O)Br | 83 | -61 |
| formic acid | C[C@H](Cl)[C@@H](O)OC=O | 46 | -53 |
| hydroxyborane | CC(Cl)COBO | 67 | -233 |
| phosphine | C[C@H](Cl)[C@@H](O)P | 183 | -64 |
| 1,3-butadiene | C=CC(C)O/C=C(/C)Cl | 165 | -26 |
| pyrrole | C/C(Cl)=C\OC1CC=CN1 | 171 | 49 |
| ozone | CC(Cl)C1OOOO1 | 70 | 21 |